Computed reactions, easiest found (gas phase, electronic energies; relative to separate molecules; machine-learned potential, ±0.8 kcal/mol)

# BC[SiH2]C=O.N#C/N=C1/CO1

| product | barrier (kcal/mol) | reaction energy (kcal/mol) |
|---|---|---|
| BC[Si@@H](C=O)N=C=N[C@@H]1CO1 | 31 | -48 |
| N=C=[N+]1[BH2-]C[Si@@H](C=O)[C@@]12CO2 | 57 | -36 |